Loss of hydrogen, calculated barrier and reaction energy (gas phase, no zero-point energy; products apart; closed-shell steps only; machine-learned potential, ±2 kJ/mol)

(barrier, reaction energy; kJ/mol)
COCC1C[O+]1[BH-](C)C → CO/C=C/COB(C)C.[H][H]: 181, -139
CO[Si](C)(C)C(C)BS → CC1B(S)CO[Si]1(C)C.[H][H]: 198, 66
CC[C@@H](OC)[C@H](C)/C=C\O → CCC(OC)/C(C)=C\C=O.[H][H]: 299, 107
C=C(/C(C)=C(\C)N)C(C)O → CC1=C(C(C)O)CCC1=N.[H][H]: 371, 34
CNC(S)CO → CNC(S)C=O.[H][H]: 379, 107
CCC(O)C(N)N → CCC(=O)C(N)N.[H][H]: 408, 98